Lowest calculated barriers found (gas phase, no zero-point energy; reactants and products apart; closed-shell steps only; machine-learned potential)

From C=CC(=C=S)N(C)C
* CN(C)C1=CCC1=S, barrier 26 ± 1 kcal/mol; reaction energy -7 ± 1 kcal/mol
* C=CC#CS.C=NC, barrier 47 ± 1 kcal/mol; reaction energy +28 ± 1 kcal/mol
* C=NC.CC=C=C=S, barrier 69 ± 1 kcal/mol; reaction energy +24 ± 1 kcal/mol
* C#C.CN(C)C#CS, barrier 72 ± 1 kcal/mol; reaction energy +54 ± 1 kcal/mol

* * *

From C=C(F)N1CC1(C)CN
* C/C(=C/N)C/N=C(\C)F, barrier 32 ± 1 kcal/mol; reaction energy -23 ± 1 kcal/mol
* C=C(CN)C/N=C(/C)F, barrier 36 ± 1 kcal/mol; reaction energy -21 ± 1 kcal/mol
* C/C(=C/N)C/N=C(/C)F, barrier 37 ± 1 kcal/mol; reaction energy -27 ± 1 kcal/mol
* C/C(F)=N/C/C(C)=C/N, barrier 38 ± 1 kcal/mol; reaction energy -26 ± 1 kcal/mol
* CC1(CN)CN=C(F)C1, barrier 50 ± 2 kcal/mol; reaction energy -37 ± 1 kcal/mol
* C=C(CN)CNC(=C)F, barrier 63 ± 1 kcal/mol; reaction energy -11 ± 1 kcal/mol
* C=C=NC(C)(CN)CF, barrier 63 ± 1 kcal/mol; reaction energy -6 ± 1 kcal/mol

* * *

From CC([SiH3])ON.CP(Br)C=C=O
* CC([SiH3])ON/C(O)=C/P(C)Br, barrier 28 ± 1 kcal/mol; reaction energy -16 ± 1 kcal/mol
* CP(Br)CC(=O)CC([SiH3])ON, barrier 67 ± 1 kcal/mol; reaction energy -23 ± 1 kcal/mol

* * *

From N/C=C/[S+]1[BH2-]C1.OCC1(S)C=C1
* N=CC(C1CC1(S)CO)[S+]1[BH2-]C1, barrier 29 ± 1 kcal/mol; reaction energy -52 ± 1 kcal/mol

* * *

From C#C/C(C=N)=C/C
* C#C/C(C=C)=C/N, barrier 30 ± 1 kcal/mol; reaction energy 0 ± 1 kcal/mol
* C=C=C(C=C)C=N, barrier 79 ± 1 kcal/mol; reaction energy 0 ± 1 kcal/mol

* * *

From NCC(/C=C/CO)CCl
* C=N.OCC/C=C/CCl, barrier 54 ± 1 kcal/mol; reaction energy +23 ± 1 kcal/mol
* C=C(/C=C/CO)CCl.N, barrier 62 ± 1 kcal/mol; reaction energy +11 ± 1 kcal/mol
* CC(Cl)(/C=C/CO)CN, barrier 62 ± 1 kcal/mol; reaction energy -4 ± 1 kcal/mol
* OCC[C@@H]1NC[C@H]1CCl, barrier 73 ± 1 kcal/mol; reaction energy +6 ± 1 kcal/mol
* OCC[C@@H]1NC[C@@H]1CCl, barrier 77 ± 1 kcal/mol; reaction energy +10 ± 1 kcal/mol
* C=C=CC(CN)CCl.O, barrier 81 ± 1 kcal/mol; reaction energy +22 ± 1 kcal/mol
* C=CC(CN)CCl.C=O, barrier 90 ± 1 kcal/mol; reaction energy +20 ± 1 kcal/mol
* OC[C@@H]1C[C@H](CCl)CN1, barrier 98 ± 1 kcal/mol; reaction energy -14 ± 1 kcal/mol
* C=N.OC/C=C/CCCl, barrier 103 ± 1 kcal/mol; reaction energy +23 ± 1 kcal/mol

* * *

From OC1=CCC(Cl)=CC1
* O=C1CC=C(Cl)CC1, barrier 61 ± 1 kcal/mol; reaction energy -7 ± 1 kcal/mol
* OC1=CC[C@@]2(Cl)C[C@@H]12, barrier 71 ± 1 kcal/mol; reaction energy +16 ± 1 kcal/mol
* O[C@@]12C=C[C@H](Cl)[C@@H]1C2, barrier 72 ± 1 kcal/mol; reaction energy +19 ± 1 kcal/mol
* O[C@@H]1C=C[C@]2(Cl)C[C@H]12, barrier 75 ± 1 kcal/mol; reaction energy +21 ± 1 kcal/mol
* O=C1CC[C@@]2(Cl)C[C@@H]12, barrier 84 ± 1 kcal/mol; reaction energy +2 ± 1 kcal/mol
* Cl.OC1=CC=C=CC1, barrier 94 ± 1 kcal/mol; reaction energy +62 ± 1 kcal/mol
* C/C=C(/Cl)CC=C=O, barrier 94 ± 1 kcal/mol; reaction energy +19 ± 1 kcal/mol

* * *

From C[C@@H](NO)NS[C@H](N)S
* C[C@@H](NO)NS[C@H]([NH3+])[S-], barrier 35 ± 1 kcal/mol; reaction energy +16 ± 1 kcal/mol
* CC(=N)NSC(N)S.O, barrier 68 ± 1 kcal/mol; reaction energy -33 ± 1 kcal/mol
* C[C@H](NS[C@H](N)S)[NH2+][O-], barrier 107 ± 1 kcal/mol; reaction energy +17 ± 1 kcal/mol

* * *

From C=N[C@@](N)(CF)[C@@H](C)F
* C/N=C(\N)CF.C=CF, barrier 57 ± 1 kcal/mol; reaction energy +17 ± 1 kcal/mol
* C=N.CC(F)C(=N)CF, barrier 58 ± 1 kcal/mol; reaction energy +18 ± 1 kcal/mol
* C=CC(N)(CF)N=C.F, barrier 65 ± 1 kcal/mol; reaction energy +18 ± 1 kcal/mol
* C=N.CC(F)/C(N)=C\F, barrier 72 ± 1 kcal/mol; reaction energy +23 ± 1 kcal/mol
* C=N/C(CF)=C(/C)F.N, barrier 85 ± 1 kcal/mol; reaction energy +18 ± 1 kcal/mol

* * *

From C/C(Cl)=C1\N[C@@]2(C)S[C@@H]12
* C=C1N/C(=C(\C)Cl)C1S, barrier 40 ± 1 kcal/mol; reaction energy +1 ± 1 kcal/mol
* C/C(Cl)=C1\NC(C)C1=S, barrier 43 ± 1 kcal/mol; reaction energy -4 ± 1 kcal/mol
* CC1=C(S)/C(=C(/C)Cl)N1, barrier 48 ± 1 kcal/mol; reaction energy +3 ± 1 kcal/mol
* CC1=N/C(=C(\C)Cl)C1S, barrier 55 ± 1 kcal/mol; reaction energy -5 ± 1 kcal/mol
* C=C(Cl)C1=CC(C)(S)N1, barrier 60 ± 1 kcal/mol; reaction energy +4 ± 1 kcal/mol
* C/C(C=S)=N/C=C(\C)Cl, barrier 78 ± 2 kcal/mol; reaction energy -9 ± 1 kcal/mol

* * *

From C[SiH](C)CO.S=C1NC1=S
* C[SiH](C)COC1(S)NC1=S, barrier 21 ± 1 kcal/mol; reaction energy -17 ± 1 kcal/mol
* C.C[SiH](CO)N1C(=S)C1=S, barrier 35 ± 1 kcal/mol; reaction energy -28 ± 1 kcal/mol
* C[SiH](C)SC1(CO)NC1=S, barrier 48 ± 1 kcal/mol; reaction energy -46 ± 1 kcal/mol

* * *

From BC(C)(N)CC.C/C=N\C=N\N
* BC(C)(N)CCN(N)/C=N\CC, barrier 57 ± 2 kcal/mol; reaction energy -7 ± 1 kcal/mol